Easiest reactions found, calculated (gas phase, no zero-point energy; products apart; closed-shell steps only)

Reactant: CCC(=O)[C@H]1[C@@H]2[C@@H](O)[C@H]12
Product: CCC(=O)/C=C/C=C\O
Reaction energy: -32.8 ± 0.4 kcal/mol
Barrier: 44.2 ± 0.4 kcal/mol

Reactant: CCC(=O)[C@H]1[C@@H]2[C@@H](O)[C@H]12
Product: CCC(=O)[C@H]1C[C@@H]1C=O
Reaction energy: -33.2 ± 0.4 kcal/mol
Barrier: 56.3 ± 2.0 kcal/mol

Reactant: CCC(=O)[C@H]1[C@@H]2[C@@H](O)[C@H]12
Product: C/C=C(/O)[C@H]1[C@@H]2[C@@H](O)[C@H]12
Reaction energy: 13.4 ± 0.4 kcal/mol
Barrier: 69.1 ± 0.4 kcal/mol

Reactant: CCC(=O)[C@H]1[C@@H]2[C@@H](O)[C@H]12
Product: CC/C(O)=C/C1=CC1O
Reaction energy: 3.9 ± 0.4 kcal/mol
Barrier: 69.2 ± 0.5 kcal/mol

* * *

Reactant: CC1=CNCCC1CF
Product: C/C(C=N)=C\CF.C=C
Reaction energy: 37.2 ± 0.6 kcal/mol
Barrier: 61.9 ± 0.7 kcal/mol

Reactant: CC1=CNCCC1CF
Product: CC1=C[NH2+]C[CH-]C1CF
Reaction energy: 72.4 ± 0.6 kcal/mol
Barrier: 76.8 ± 0.6 kcal/mol

Reactant: CC1=CNCCC1CF
Product: C=C[C@H](CF)[C@H](C)C=N
Reaction energy: 18.0 ± 0.6 kcal/mol
Barrier: 82.1 ± 0.6 kcal/mol

Reactant: CC1=CNCCC1CF
Product: CC1=CCCN=C1.CF
Reaction energy: 21.2 ± 0.6 kcal/mol
Barrier: 85.0 ± 0.6 kcal/mol

Reactant: CC1=CNCCC1CF
Product: C=N/C=C(/C)C(C)CF
Reaction energy: 16.3 ± 0.6 kcal/mol
Barrier: 108.5 ± 0.6 kcal/mol